Lowest calculated barriers found (gas phase, no zero-point energy; reactants and products apart; machine-learned potential, ±3 kJ/mol)

# C=C(C)/C=C/O.OC(O)Br

| product | barrier (kJ/mol) | reaction energy (kJ/mol) |
|---|---|---|
| Br.C=C(C)/C=C/O.O=CO | 85 | -12 |
| CC(C)=CC(O)C(O)(O)Br | 221 | -108 |